Calculated reaction energies (gas phase, no zero-point energy; products apart; from a machine-learned potential)

reaction, reaction energy (kJ/mol)
N/C=C(/P)C(=O)CCO -> N=C/C(P)=C(\O)CCO | +28 ± 3
N/C=C(/P)C(=O)CCO -> N[C@@H]1OCCC(=O)[C@@H]1P | -6 ± 3
N/C=C(/P)C(=O)CCO -> C=O.CC(=O)/C(P)=C\N | +77 ± 3
C=C1C(S)=C[C@@H](C)[C@H]1CS -> CC1=C(S)[C@H]2SC[C@@H]1[C@@H]2C | -48 ± 3
C=C1C(S)=C[C@@H](C)[C@H]1CS -> C=C1[C@H](S)[C@H]2SC[C@@H]1[C@@H]2C | -43 ± 3
C=C1C(S)=C[C@@H](C)[C@H]1CS -> C=C1C(=S)C[C@@H](C)[C@H]1CS | -6 ± 3
C=C1C(S)=C[C@@H](C)[C@H]1CS -> CC1=CC(S)=C(C)C1CS | -13 ± 3
C[C@@]1(N)CC[C@H](Br)C[Si@H](Cl)C1 -> C=C(C)CC[C@H](Br)C[Si@H](N)Cl | -24 ± 3
C[C@@]1(N)CC[C@H](Br)C[Si@H](Cl)C1 -> Br.C[C@@]1(N)CC=CC[Si@H](Cl)C1 | +81 ± 3
C[C@@]1(N)CC[C@H](Br)C[Si@H](Cl)C1 -> C=CCC[C@@](C)(N)C[Si@@H](Cl)Br | -28 ± 3
C[C@@]1(N)CC[C@H](Br)C[Si@H](Cl)C1 -> CC1=CC[C@H](Br)C[Si@H](Cl)C1.N | +47 ± 3
C[C@@]1(N)CC[C@H](Br)C[Si@H](Cl)C1 -> C=C1CC[C@H](Br)C[Si@H](Cl)C1.N | +63 ± 3
C[C@@]1(N)CC[C@H](Br)C[Si@H](Cl)C1 -> CC[C@H](Br)C[Si@H](Cl)CC(C)=N | +38 ± 3
CC(=C=O)C(F)CN -> C/C(=C\CN)C(=O)F | -80 ± 2
CC(=C=O)C(F)CN -> C[C@@]1(C=O)[C@H](N)[C@H]1F | +34 ± 2
CC(=C=O)C(F)CN -> CC(=C=O)/C=C/N.F | +34 ± 2
CC(=C=O)C(F)CN -> C/C(C=O)=C\F.C=N | +85 ± 2
O=C1OC([O-])=CC1O -> O=C([O-])/C=C\C(=O)O | -110 ± 1
O=C1OC([O-])=CC1O -> O=C1CC([O-])C(=O)O1 | +31 ± 1
O=C1OC([O-])=CC1O -> O=C1OC(O)=CC1[O-] | +167 ± 1
O=C1OC([O-])=CC1O -> O=C1OC(O)=[C-]C1O | +218 ± 1
CC(O)(S)C1=CSC1 -> C=C(C=S)C(C)(O)S | -5 ± 2
CC(O)(S)C1=CSC1 -> CC(=O)C1=CSC1.S | +18 ± 2
CC(O)(S)C1=CSC1 -> CC(=S)C1=CSC1.O | +14 ± 2
CC(O)(S)C1=CSC1 -> C/C(O)=C(/C=S)CS | -64 ± 2
CC(O)(S)C1=CSC1 -> CC1(O)SC12CSC2 | -24 ± 2
CC(O)(S)C1=CSC1 -> C=C(S)C1=CSC1.O | +49 ± 2